Computed reactions and their energies (electronic energies, gas phase; products apart; closed-shell steps only; ±0.3 kcal/mol)

Reactions of CC(O)(CO)C1CC1
→ C=C(CO)C1CC1.O: ΔE = +17.9 kcal/mol
→ CC[C@@H]1O[C@@]1(C)CO: ΔE = +2.2 kcal/mol
→ C/C(=C\O)C1CC1.O: ΔE = +13.2 kcal/mol
→ CC(CO)=C1CC1.O: ΔE = +25.6 kcal/mol
→ C.O=C(CO)C1CC1: ΔE = +4.9 kcal/mol
→ CCC(O)(O)C1CC1: ΔE = -8.3 kcal/mol